Isomers, calculated energies in kJ/mol (gas phase, no zero-point energy; best shapes found; from a machine-learned potential)

B[C@H]1N(S)[C@H](CF)SC1(C)C  0
CC(C)=C1[BH2-]S[NH+]1C(S)CF  21 ± 3
BC(=C(C)C)N(S)C(S)CF  41 ± 3

---

CO/C(C)=C(\C=N)C=O  0
CO/C(C)=C1\C=NOC1  116 ± 3
CO/C(C)=C1\[C]NOC1  268 ± 3

---

C[C@H]1S[C@H](N=O)C[C@@H]1F  0
CC(=S)C(F)C/C=N\O  1 ± 3
CC(=S)C(F)C[C]NO  163 ± 3

---

OC1(S)CCN=C1Cl  0
C=C(S)/C(Cl)=N\CO  90 ± 2
[O-][N+]1=C(Cl)C(S)CC1  156 ± 2
ON1CCC(S)=C1Cl  166 ± 2
CC/C(S)=C(/Cl)N=O  211 ± 2
[O-]N1CCC(=[SH+])C1Cl  288 ± 9

---

C/C=C\C(=N)NN  0
CC1C/C(=N/N)N1  21 ± 2
CC1CC(NN)=N1  34 ± 2
CC(N)C=C=NN  84 ± 2
CC1C=C(NN)N1  97 ± 2
CC1C=C([N-]N)[NH2+]1  222 ± 2

---

C=C(C=N)C=O  0
O=CC1=CNC1  69 ± 2
O/C=C1/C=NC1  91 ± 2
O/C=C1/C=[NH+][CH-]1  251 ± 2
C1=C2CNC2O1  280 ± 2